Computed reactions and their energies (gas phase, electronic energies; reactants and products apart; closed-shell steps only)

{
  "reactant": "CC#COC1(Br)CC1(Cl)Cl",
  "reactions_kj_mol": [
    {
      "product": "CC=C=O.ClC1(Cl)C=C1Br",
      "reaction_energy": 2,
      "error": 3
    },
    {
      "product": "CC(=C=O)CC(Br)=C(Cl)Cl",
      "reaction_energy": -216,
      "error": 3
    },
    {
      "product": "C=C(Br)C(Cl)(Cl)C(C)=C=O",
      "reaction_energy": -208,
      "error": 3
    },
    {
      "product": "Br.CC#COC1=CC1(Cl)Cl",
      "reaction_energy": 146,
      "error": 3,
      "type": "loss of hydrogen bromide"
    }
  ]
}

---

{
  "reactant": "CC1=NOCOC1C",
  "reactions_kj_mol": [
    {
      "product": "C/C=C(\\C)N=O.C=O",
      "reaction_energy": 153,
      "error": 2,
      "type": "retro-[4+2] cycloaddition"
    },
    {
      "product": "CC(=N)C(C)OC=O",
      "reaction_energy": -175,
      "error": 2
    },
    {
      "product": "C=C1NOCOC1C",
      "reaction_energy": 54,
      "error": 2,
      "type": "[1,3] hydrogen shift"
    },
    {
      "product": "C=C/C(C)=N\\OCO",
      "reaction_energy": 25,
      "error": 2
    },
    {
      "product": "C/C=C(/C)NOC=O",
      "reaction_energy": -8,
      "error": 2
    },
    {
      "product": "[CH]OC(C)/C(C)=N\\O",
      "reaction_energy": 270,
      "error": 2
    },
    {
      "product": "CO/C(C)=C(/C)N=O",
      "reaction_energy": 99,
      "error": 2
    }
  ]
}

---

{
  "reactant": "C/C=C1/[C@H](Br)CN2C(=N)[C@H]12",
  "reactions_kj_mol": [
    {
      "product": "C/C=C1\\C=NCC1Br.[C-]#[NH+]",
      "reaction_energy": 0,
      "error": 3,
      "type": "retro-[2+1] cycloaddition"
    },
    {
      "product": "CCC1=CC(=N)N=CC1Br",
      "reaction_energy": -155,
      "error": 3
    },
    {
      "product": "C=CC1=CC(=N)NCC1Br",
      "reaction_energy": -153,
      "error": 3
    },
    {
      "product": "C=CC1=CN(C=N)CC1Br",
      "reaction_energy": -123,
      "error": 3
    }
  ]
}

---

{
  "reactant": "N#COCO",
  "reactions_kj_mol": [
    {
      "product": "C=O.N=C=O",
      "reaction_energy": -35,
      "error": 2,
      "type": "loss of formaldehyde"
    },
    {
      "product": "C=O.N#CO",
      "reaction_energy": 68,
      "error": 1,
      "type": "loss of formaldehyde"
    },
    {
      "product": "O=C=NCO",
      "reaction_energy": -95,
      "error": 1,
      "type": "[1,3] shift of a group"
    }
  ]
}

---

{
  "reactant": "C=CC(N)SN.CC1C=NSC1",
  "reactions_kj_mol": [
    {
      "product": "CC1=CN([C@H](C)[C@H](N)SN)SC1",
      "reaction_energy": -55,
      "error": 4,
      "type": "addition"
    },
    {
      "product": "C[C@H]([C@H](N)SN)[C@]1(C)C=NSC1",
      "reaction_energy": -103,
      "error": 4,
      "type": "addition"
    },
    {
      "product": "C=CC.NS[C@H](N)[C@@H]1C[C@@H]1N=S",
      "reaction_energy": 165,
      "error": 9
    }
  ]
}

---

{
  "reactant": "C#CC(=O)C(C)(C)S",
  "reactions_kj_mol": [
    {
      "product": "C#CC1(O)SC1(C)C",
      "reaction_energy": 31,
      "error": 2
    },
    {
      "product": "C=C=C=O.CC(C)=S",
      "reaction_energy": 104,
      "error": 2
    },
    {
      "product": "C=C1SC(C)(C)C1=O",
      "reaction_energy": -106,
      "error": 2
    },
    {
      "product": "C#C.CC1(C)SC1=O",
      "reaction_energy": 94,
      "error": 2,
      "type": "loss of acetylene"
    },
    {
      "product": "C=C(C)S.C=C=C=O",
      "reaction_energy": 122,
      "error": 2
    },
    {
      "product": "CC1(C)SC=CC1=O",
      "reaction_energy": -180,
      "error": 2
    }
  ]
}

---

{
  "reactant": "CON1COC1C",
  "reactions_kj_mol": [
    {
      "product": "C/C=N\\OC.C=O",
      "reaction_energy": -4,
      "error": 2,
      "type": "retro-[2+2] cycloaddition"
    },
    {
      "product": "C=NOC.CC=O",
      "reaction_energy": -21,
      "error": 2,
      "type": "retro-[2+2] cycloaddition"
    },
    {
      "product": "C/C=N/OC.C=O",
      "reaction_energy": -5,
      "error": 2,
      "type": "retro-[2+2] cycloaddition"
    }
  ]
}

---

{
  "reactant": "CC(C)(N)CC#CCN",
  "reactions_kj_mol": [
    {
      "product": "C=C(C)N.C=C=CCN",
      "reaction_energy": 95,
      "error": 3
    },
    {
      "product": "CC1(C)C/C(=C\\CN)N1",
      "reaction_energy": -30,
      "error": 3
    },
    {
      "product": "C#CCC(C)(C)N.C=N",
      "reaction_energy": 102,
      "error": 3
    },
    {
      "product": "C.CC(=N)CC#CCN",
      "reaction_energy": 66,
      "error": 3,
      "type": "loss of methane"
    },
    {
      "product": "CC(C)(N)C/C=C1\\CN1",
      "reaction_energy": 40,
      "error": 3
    },
    {
      "product": "CC#CCN.CC(C)=N",
      "reaction_energy": 69,
      "error": 3
    }
  ]
}

---

{
  "reactant": "CC1(N)C=CCCN1",
  "reactions_kj_mol": [
    {
      "product": "CC(=N)/C=C\\CCN",
      "reaction_energy": 47,
      "error": 2
    },
    {
      "product": "CC1=NCCC=C1.N",
      "reaction_energy": 32,
      "error": 2,
      "type": "loss of ammonia"
    },
    {
      "product": "C=C1C=CCCN1.N",
      "reaction_energy": 45,
      "error": 2,
      "type": "loss of ammonia"
    },
    {
      "product": "C=CCC(C)(N)N=C",
      "reaction_energy": 69,
      "error": 2
    },
    {
      "product": "C=NC(C)(N)/C=C\\C",
      "reaction_energy": 87,
      "error": 2
    },
    {
      "product": "C[C@]12NCCC[C@H]1N2",
      "reaction_energy": 47,
      "error": 2
    }
  ]
}

---

{
  "reactant": "ONC1(Cl)CCSN1",
  "reactions_kj_mol": [
    {
      "product": "Cl.O/N=C1\\CCSN1",
      "reaction_energy": 22,
      "error": 2,
      "type": "loss of hydrogen chloride"
    },
    {
      "product": "Cl.ONC1=NSCC1",
      "reaction_energy": 19,
      "error": 2,
      "type": "loss of hydrogen chloride"
    }
  ]
}

---

{
  "reactant": "CC(=C=N)/C(Br)=C(\\C)C(C)C",
  "reactions_kj_mol": [
    {
      "product": "C=C(/C(Br)=C(/C)C=N)C(C)C",
      "reaction_energy": -33,
      "error": 3,
      "type": "[1,5] hydrogen shift"
    },
    {
      "product": "CC1=C(Br)C(C)(C(C)C)N[C]1",
      "reaction_energy": 24,
      "error": 3,
      "type": "ring closure (ring of 5)"
    },
    {
      "product": "CC1=C(Br)C(C)(C(C)C)N=C1",
      "reaction_energy": -117,
      "error": 3
    },
    {
      "product": "C/C(C=N)=C(\\Br)[C@]1(C)C[C@@H]1C",
      "reaction_energy": -7,
      "error": 3
    },
    {
      "product": "CC1=C(Br)C(C(C)C)CC1=N",
      "reaction_energy": -136,
      "error": 3
    }
  ]
}

---

{
  "reactant": "S=C=C1CCOC2BN12",
  "reactions_kj_mol": [
    {
      "product": "S=C=C1CCO[BH-]2C=[N+]21",
      "reaction_energy": -31,
      "error": 3,
      "type": "[1,2] shift of a group"
    },
    {
      "product": "S=C[C@]12CCO[C@@H]3B1N32",
      "reaction_energy": 82,
      "error": 3
    },
    {
      "product": "C=CC(=C=S)N1BC1O",
      "reaction_energy": 11,
      "error": 3
    }
  ]
}